[1,3] shift of a group: 6 computed examples (gas phase, electronic energies; closed-shell steps only; machine-learned potential, ±2 kJ/mol)

(reaction energy; kJ/mol)
C=NC1(OC)COC1>>COCN=C1COC1  -7
C=CC(F)[Se]C>>C[Se]/C=C\CF  5
CCC(=O)N(C)CF>>CC/C(=N\C)OCF  80
C=CC(P)CBr>>PC/C=C\CBr  -5
CN=C=C=NC(C)(Cl)Cl>>C/C(C#N)=N\C(C)(Cl)Cl  -201
C=C(C)O/C(C)=C/Br>>C=C(C)C(Br)C(C)=O  -77